Loss of methylamine, calculated reaction energy (gas phase, no zero-point energy; products apart; closed-shell steps only; machine-learned potential, ±0.6 kcal/mol)

(reaction energy; kcal/mol)
C/C=C(\C)C(C)OCN | C/C=C(\C)C(C)=O.CN | 3.8
CNC(C)(C)C=S | C=C(C)C=S.CN | 14.2
C[Si@](N)(C=O)[C@H](S)CN | CN.C[Si](N)(C=O)C=S | 29.4
CNC(N)C(C)(C)OC | CN.COC(C)(C)C=N | 16.9
CCN(N)CC(N)OC | CCN(N)CC=O.CN | 11.2